Loss of propene, calculated (electronic energies, gas phase; products apart; closed-shell steps only; machine-learned potential)

barrier, reaction energy in kcal/mol
CSN(C[SiH3])C(C)C | C=CC.CSNC[SiH3] | 75 ± 1 | +21 ± 1
CCCC(C#CCl)CC | C=CC.CCC=C=CCl | 57 ± 1 | +19 ± 1
C=COC(C)OCCC | C=CC.C=COC(C)O | 74 ± 1 | +15 ± 1
C#CC(CCC)(N=C=C)OC | C=C=NC(=C=C)OC.C=CC | 63 ± 1 | +27 ± 1
CC(C)CC(C)(N)N | C=CC.CC(C)(N)N | 113 ± 1 | +22 ± 1
CCC#CC(C)CCC | C=CC.CC=C=CCC | 60 ± 1 | +26 ± 1
C/C=C/C(N)(O)O | C=CC.NC(=O)O | 71 ± 1 | -9 ± 1
C/C=C\C/N=N/C | C=CC.C=NN=C | 87 ± 2 | +20 ± 1
C=CCC(C)(O)CCS | C=CC.CC(=O)CCS | 46 ± 1 | +9 ± 1
C#CC(CCC)(N=C=C)OC | C#C/C(=N\C=C)OC.C=CC | 53 ± 1 | +7 ± 1